Isomers, calculated energies in kJ/mol (electronic energies, gas phase; best shapes found; from a machine-learned potential, ±3 kJ/mol)

CCCC1(Cl)C=C(CO)CO1  0
CC/C=C(\Cl)C=C(CO)CO  62
CC/C=C(\Cl)CC1(CO)CO1  98

---

C/C=C(C)/C=C(\O)C(=O)F  0
CC/C(C)=C\C(=O)C(=O)F  2
C/C=C(\C)[C@@H]1C(=O)[C@@]1(O)F  205

---

CC(C)=C1SC=NC1(C)Cl  0
C=C(C)C1(Cl)SCN=C1C  23
C=C(C)C1(Cl)SCNC1=C  77

---

C[SiH2]C(C)C(=N)N  0
C[SiH2]C(C)=C(N)N  26
C[SiH2]/C(C)=C(/[NH-])[NH3+]  185